Calculated reaction energies (gas phase, no zero-point energy; reactants and products apart; from a machine-learned potential, ±0.03 eV)

# C1O[C@H]2C[C@@H]1N2.N=C1[SiH2]C1O

| product | reaction energy (eV) | kind |
|---|---|---|
| N=C[C@H](O)[SiH2]N1[C@@H]2CO[C@H]1C2 | -2.86 |  |

# C[C@]12COS[C@H](C1)O2

| product | reaction energy (eV) | kind |
|---|---|---|
| CC12C[CH-][S+](OC1)O2 | 0.69 | [1,2] shift of a group |
| C=C(C)COSC=O | -0.25 |  |
| CC1=COSC(O)C1 | -0.56 |  |
| CC1(COS)C=CO1 | 1.01 |  |
| CC(/C=[O+]\[S-])CC=O | 0.72 |  |

# CC/C(=C\N)C(C)(C)F

| product | reaction energy (eV) | kind |
|---|---|---|
| CCC(=C(C)C)C(N)F | 0.09 | [1,3] shift of a group |
| CCC([C]N)C(C)(C)F | 1.45 | [1,2] hydrogen shift |
| C.C=C(C=N)C(C)(C)F | 0.86 | loss of methane |
| CCC(C=N)C(C)(C)F | -0.03 | [1,3] hydrogen shift |
| C[C@H]1[C@H](N)[C@H]1C(C)(C)F | 0.52 |  |

# C=CC1(F)C=CC(Br)=C1

| product | reaction energy (eV) | kind |
|---|---|---|
| C=CC1C=C(Br)C=C1F | -0.07 | [1,5] shift of a group |
| C=CC1C(F)=CC=C1Br | -0.07 | [1,5] shift of a group |
| F[C@@]12[C@H]3C[C@@H]1C(Br)=C[C@H]32 | 0.73 |  |
| C=CC1=CC(Br)=CC1F | -0.20 | [1,5] shift of a group |
| C=CC1=CC=C(Br)C1F | -0.18 | [1,5] shift of a group |